Computed reactions, easiest found (gas phase, no zero-point energy; relative to separate molecules; products apart, ions in contact)

# CNC(C)ONC#CCBr
* CNC(C)=O.N=C=CCBr, barrier 111 ± 3 kJ/mol, ΔE = -261 ± 3 kJ/mol
* Br.C=C=C=NOC(C)NC, barrier 177 ± 3 kJ/mol, ΔE = 54 ± 3 kJ/mol

# C=NC(=C)CO.COC([SiH3])=S
* C/N=C(/CO)C[SiH2]C(=S)OC, barrier 96 ± 3 kJ/mol, ΔE = -162 ± 3 kJ/mol
* C=C(CO)N(C)[SiH2]C(=S)OC, barrier 185 ± 3 kJ/mol, ΔE = -178 ± 3 kJ/mol
* COC(=S)[SiH2]C/N=C(/C)CO, barrier 199 ± 3 kJ/mol, ΔE = -132 ± 3 kJ/mol
* C=NC(CO)CCOC([SiH3])=S, barrier 339 ± 3 kJ/mol, ΔE = -95 ± 3 kJ/mol

# CCN(CF)C(S)C=O
* CC[NH+](CF)C([S-])C=O, barrier 142 ± 3 kJ/mol, ΔE = 59 ± 3 kJ/mol
* CCN(C=C=O)CF.S, barrier 225 ± 9 kJ/mol, ΔE = 90 ± 3 kJ/mol
* CCN(C=S)CF.[C-]#[O+].[H][H], barrier 231 ± 3 kJ/mol, ΔE = 60 ± 3 kJ/mol
* CCN(CF)/C(S)=C/O, barrier 322 ± 3 kJ/mol, ΔE = 5 ± 3 kJ/mol
* C=C.O=CC(S)NCF, barrier 332 ± 3 kJ/mol, ΔE = 71 ± 3 kJ/mol

# C=C[SiH](CNC)OC
* CO[SiH]1[CH-]C[NH+](C)C1, barrier 159 ± 2 kJ/mol, ΔE = 146 ± 2 kJ/mol
* C=CC[SiH](NC)OC, barrier 318 ± 3 kJ/mol, ΔE = -102 ± 2 kJ/mol
* C=C[SiH2]CNC.C=O, barrier 334 ± 2 kJ/mol, ΔE = 214 ± 2 kJ/mol
* C.C=C[Si](=O)CNC, barrier 359 ± 2 kJ/mol, ΔE = 62 ± 2 kJ/mol

# CC(=O)NC(N)C(=O)NC[SiH3]
* CC(=N)O.N=CC(=O)NC[SiH3], barrier 184 ± 3 kJ/mol, ΔE = 137 ± 3 kJ/mol
* CC(=O)NC(N)/C(O)=N\C[SiH3], barrier 227 ± 3 kJ/mol, ΔE = 81 ± 3 kJ/mol
* C[C@]1(O)N[C@H](N)C(=O)N1C[SiH3], barrier 238 ± 3 kJ/mol, ΔE = 46 ± 3 kJ/mol
* CC(=O)N[C@H]1N[C@]1(O)NC[SiH3], barrier 254 ± 3 kJ/mol, ΔE = 180 ± 3 kJ/mol
* CC(N)=O.N=CC(=O)NC[SiH3], barrier 294 ± 3 kJ/mol, ΔE = 92 ± 3 kJ/mol
* C.NC(N=C=O)C(=O)NC[SiH3], barrier 383 ± 3 kJ/mol, ΔE = 81 ± 3 kJ/mol

# C/C(CO)=N/OC(N)O
* C/C(CO)=N/O.N=CO, barrier 193 ± 3 kJ/mol, ΔE = 52 ± 3 kJ/mol
* C/C(CO)=N/OC=N.O, barrier 229 ± 3 kJ/mol, ΔE = 58 ± 3 kJ/mol

# BrC1=NCCO1.CC1C=C(Br)C1
* C[C@H]1C[C@@H](Br)[C@@H]1[C@@]1(Br)N=CCO1, barrier 148 ± 4 kJ/mol, ΔE = -142 ± 4 kJ/mol
* C[C@H]1C[C@H](Br)[C@H]1[C@]1(Br)N=CCO1, barrier 156 ± 4 kJ/mol, ΔE = -133 ± 4 kJ/mol
* C[C@H]1C[C@@H](Br)[C@@H]1[C@]1(Br)N=CCO1, barrier 157 ± 4 kJ/mol, ΔE = -137 ± 4 kJ/mol
* C[C@@H]1C[C@@](Br)([C@]2(Br)N=CCO2)C1, barrier 160 ± 4 kJ/mol, ΔE = -127 ± 4 kJ/mol

# CSC(N)C(=O)NCO
* C=O.CSC(N)C(=N)O, barrier 138 ± 3 kJ/mol, ΔE = 141 ± 3 kJ/mol
* C=S.N/C=C(\O)NCO, barrier 252 ± 3 kJ/mol, ΔE = 221 ± 3 kJ/mol
* C=NC(=O)C(N)SC.O, barrier 256 ± 3 kJ/mol, ΔE = 114 ± 3 kJ/mol
* C=O.CSC(N)C(N)=O, barrier 260 ± 3 kJ/mol, ΔE = 80 ± 3 kJ/mol
* CS/C(N)=C(\O)NCO, barrier 288 ± 3 kJ/mol, ΔE = 78 ± 3 kJ/mol
* CS[C@H](N)[C@]1(O)NCO1, barrier 289 ± 3 kJ/mol, ΔE = 127 ± 3 kJ/mol

# CO/N=C(/C)Cl.N/N=C1/CO1
* CON[C@](C)(Cl)[C@]1(N=N)CO1, barrier 175 ± 4 kJ/mol, ΔE = -57 ± 3 kJ/mol

# [N-]=[N+]=NCC[N+](=O)[O-]
* N#N.N=CC[N+](=O)[O-], barrier 171 ± 9 kJ/mol, ΔE = -209 ± 2 kJ/mol
* C=NC[N+](=O)[O-].N#N, barrier 192 ± 9 kJ/mol, ΔE = -181 ± 2 kJ/mol
* C=C[N+](=O)[O-].[N-]=[N+]=N, barrier 201 ± 2 kJ/mol, ΔE = 81 ± 2 kJ/mol
* C=CN=[N+]=[N-].O=NO, barrier 219 ± 2 kJ/mol, ΔE = 62 ± 2 kJ/mol
* [N-]=[N+]=NC/C=[N+](\[O-])O, barrier 276 ± 2 kJ/mol, ΔE = 54 ± 2 kJ/mol
* [N-]=[N+]=NCCON=O, barrier 285 ± 2 kJ/mol, ΔE = 9 ± 2 kJ/mol
* [N-]=[N+]=N[N+]1([O-])CCO1, barrier 399 ± 9 kJ/mol, ΔE = 207 ± 2 kJ/mol

# NCC(=O)NCOC(F)(F)F
* C=[NH+]C(=O)CN.[O-]C(F)(F)F, barrier 166 ± 3 kJ/mol, ΔE = 140 ± 3 kJ/mol
* NC/C(O)=N\COC(F)(F)F, barrier 210 ± 3 kJ/mol, ΔE = 74 ± 3 kJ/mol
* CN.O=C=NCOC(F)(F)F, barrier 400 ± 3 kJ/mol, ΔE = 102 ± 3 kJ/mol

# O[C@H]1C=C2SC[C@H]21
* C=CC(O)C=C=S, barrier 105 ± 2 kJ/mol, ΔE = -115 ± 2 kJ/mol
* O/C=C\C1=CCS1, barrier 106 ± 2 kJ/mol, ΔE = -156 ± 2 kJ/mol